Loss of carbon monoxide, calculated barrier and reaction energy (gas phase, no zero-point energy; products apart; closed-shell steps only; ±2 kJ/mol)

barrier, reaction energy in kJ/mol
CO/C(OC=O)=C(\C)CBr>>COC(=O)C(C)CBr.[C-]#[O+]  144  -91
CCCO[SiH2]C(C)=O>>CCCO[SiH2]C.[C-]#[O+]  184  -25
CNC(=N)C=O>>CN[C]N.[C-]#[O+]  240  120
CN(C)C(F)OC=O>>CN(C)C(O)F.[C-]#[O+]  275  30
NCC(N)N(N)CCC(=O)F>>NCC(N)N(N)CCF.[C-]#[O+]  386  90
O=C(F)C(C=S)CF>>FCC(F)C=S.[C-]#[O+]  393  74